Calculated reaction energies (electronic energies, gas phase; products apart, ions in contact; ±0.7 kcal/mol)

CP(C)/[CH:4]=C(\O)[N:1](C)[C:2](=O)[OH:3] → CP(C)[CH2:4]/C(O)=[N:1]/C.O=[C:2]=[O:3] (loss of carbon dioxide): broken N1-C2, O3-H5; formed C4-H5; ΔE = -6 kcal/mol

CP(C)/C=C(\O)[N:1](C)[C:2](=O)[OH:3] → CP(C)/C=C(\O)[NH:1]C.O=[C:2]=[O:3] (loss of carbon dioxide): broken N1-C2, O3-H4; formed N1-H4; ΔE = +3 kcal/mol

CP(C)/C=[C:3](/[N:1](C)C(O)=[O:2])[OH:4] → CP(C)C=[C:3]=[O:4].C[N:1]=C(O)[OH:2] (fragmentation): broken N1-C3, O4-H5; formed O2-H5; ΔE = +31 kcal/mol

CN(/C([OH:3])=[CH:4]/P(C)C)[C:1](O)=[O:2] → CN1C(=[O:3])[CH:4](P(C)C)[C:1]1(O)[OH:2] (rearrangement): broken O3-H5; formed C1-C4, O2-H5; ΔE = +6 kcal/mol

CP(C)/[CH:4]=[C:3](\O)[N:1](C)C(O)=[O:2] → CP(C)[C:4]#[C:3]O.C[N:1]=C(O)[OH:2] (fragmentation): broken N1-C3, C4-H5; formed O2-H5; ΔE = +63 kcal/mol

* * *

CN[C@:1]1(O)[CH2:2][C@@H:3]1[Br:4] → C/[NH+]=[C:1](\O)[CH:3]=[CH2:2].[Br-:4] (loss of bromide): broken C1-C2, C3-Br4; ΔE = -17 kcal/mol

CN[C@@:1]1([OH:2])C[C@H:3]1Br → CN[C:1](C[CH2:3]Br)=[O:2] (rearrangement): broken C1-C3, O2-H4; formed C3-H4; ΔE = -39 kcal/mol

C[NH:1][C@@:2]1([OH:3])C[C@H]1Br → C/[N:1]=[C:2]1\CC1Br.[OH2:3] (loss of water): broken N1-H4, C2-O3; formed O3-H4; ΔE = +23 kcal/mol

C[NH:1][C@@:2]1([OH:3])C[C@H]1Br → C/[N:1]=[C:2]1/CC1Br.[OH2:3] (loss of water): broken N1-H4, C2-O3; formed O3-H4; ΔE = +23 kcal/mol

CN[C@:1]1([OH:2])[C@H](Br)[CH2:3]1 → CN[C:1]1=[CH:3]C1Br.[OH2:2] (loss of water): broken C1-O2, C3-H4; formed O2-H4; ΔE = +28 kcal/mol

CN[C@@:1]1([OH:2])C[C@H:3]1Br → CN[C:1]1=[C:3](Br)C1.[OH2:2] (loss of water): broken C1-O2, C3-H4; formed O2-H4; ΔE = +37 kcal/mol

* * *

C=C1C[C:1]([SH:2])([CH2:3]/C=[CH:4]/C)C1 → C=C1C[C:1](=[S:2])C1.C[CH2:4]C=[CH2:3] (fragmentation): broken C1-C3, S2-H5; formed C4-H5; ΔE = +24 kcal/mol

C=C1CC(C/[CH:2]=[CH:3]/C)([SH:1])C1 → C=C1CC2(C1)C[CH2:2][CH:3](C)[S:1]2 (rearrangement): broken S1-H4; formed S1-C3, C2-H4; ΔE = -19 kcal/mol

C=C1C[C:1](C/C=C/C)([SH:2])[CH2:3]1 → C=C(C[C:1](C/C=C/C)=[S:2])[CH3:3] (rearrangement): broken C1-C3, S2-H4; formed C3-H4; ΔE = -8 kcal/mol

C=C1C[C:1]([SH:2])([CH2:3]/C=C/C)C1 → C=C1C[C:1](=[CH:3]/C=C/C)C1.[SH2:2] (loss of hydrogen sulfide): broken C1-S2, C3-H4; formed S2-H4; ΔE = +19 kcal/mol

C=C1C[C:1]([SH:2])([CH2:3]/C=C/C)C1 → C/C=C/[CH3:3].C=C1C[C:1](=[S:2])C1 (fragmentation): broken C1-C3, S2-H4; formed C3-H4; ΔE = +22 kcal/mol